Reactions found by calculation (electronic energies, gas phase; products apart, ions in contact; ±0.7 kcal/mol)

reactant: C/C=C(Cl)/[CH:1]=C/[N:2](C)[O:3][CH3:4]
product: C/C=C(\Cl)[CH2:1]/C=[N:2]/C.[O:3]=[CH2:4]
bonds: broken N2–O3, C4–H5; formed C1–H5
reaction energy: -19.5 kcal/mol
barrier: 30.7 kcal/mol

reactant: CON(C)/[CH:2]=C/C(Cl)=[CH:1]/C
product: CON(C)[C@@H:2]1C=C(Cl)[C@H:1]1C
bonds: formed C1–C2
reaction energy: 11.1 kcal/mol
barrier: 37.8 kcal/mol

reactant: C/C=C(Cl)/[CH:1]=C/[N:2](C)[O:3][CH3:4]
product: C/C=C(\Cl)[CH2:1]/C=[N:2]\C.[O:3]=[CH2:4]
bonds: broken N2–O3, C4–H5; formed C1–H5
reaction energy: -16.0 kcal/mol
barrier: 38.3 kcal/mol

reactant: C/C=[C:1](/C=C/N(C)OC)[Cl:2]
product: CC=[C:1]=C/C=[N+](\C)OC.[Cl-:2]
bonds: broken C1–Cl2
reaction energy: 34.9 kcal/mol
barrier: 45.5 kcal/mol

reactant: C/C=C(Cl)/C=[CH:1]/[N:2](C)[O:3]C
product: C/C=C(\Cl)C=[C:1]=[N:2]C.C[OH:3]
bonds: broken C1–H4, N2–O3; formed O3–H4
reaction energy: -9.0 kcal/mol
barrier: 69.8 kcal/mol